Isomers, calculated energies in kcal/mol (electronic energies, gas phase; best shapes found; machine-learned potential)

| isomer | energy |
|---|---|
| CSC1C=NOC1 | 0.0 |
| CSC/C=C\N=O | 22.9 ± 0.5 |
| C=C(CN=O)SC | 25.7 ± 0.5 |
| CSC1[C]NOC1 | 35.9 ± 0.5 |
| C/[S+]=C1/C[N-]OC1 | 59.6 ± 2.1 |